Computed reactions, easiest found (electronic energies, gas phase; relative to separate molecules; products apart, ions in contact; closed-shell steps only)

**CSCc1ccc(Cl)cc1**

| product | barrier (kJ/mol) | reaction energy (kJ/mol) |
|---|---|---|
| C=C1C=CC(Cl)=CC1.C=S | 259 ± 3 | 242 ± 3 |
| ClC1=CC2CSCC2=CC1 | 364 ± 9 | 62 ± 3 |
| CSCC1=C=CC(Cl)=CC1 | 463 ± 3 | 314 ± 3 |
| ClC1=C[C@H]2CSC[C@@H]2C=C1 | 467 ± 3 | 75 ± 3 |

**COCCSCCF**

| product | barrier (kJ/mol) | reaction energy (kJ/mol) |
|---|---|---|
| C=CSCCOC.F | 265 ± 2 | 42 ± 2 |
| C=CSCCF.CO | 277 ± 2 | 62 ± 2 |

**CC1(OCl)CC1.O=C=C=C(S)Cl**

| product | barrier (kJ/mol) | reaction energy (kJ/mol) |
|---|---|---|
| CC1([O-])CC1.O=C=C(Cl)C(=[SH+])Cl | 118 ± 9 | -2 ± 9 |

**C=C1OC(N)O1**

| product | barrier (kJ/mol) | reaction energy (kJ/mol) |
|---|---|---|
| C=C=O.NC=O | 81 ± 2 | -43 ± 2 |

**C#CC(C)(F)Br**

| product | barrier (kJ/mol) | reaction energy (kJ/mol) |
|---|---|---|
| CC(F)=C=CBr | 200 ± 2 | -4 ± 2 |
| Br.C#CC(=C)F | 213 ± 2 | 75 ± 2 |
| CC1(F)C=C1Br | 236 ± 2 | 44 ± 2 |
| C#CC(=C)Br.F | 273 ± 2 | 50 ± 2 |
| CC(Br)=C=CF | 278 ± 2 | 2 ± 2 |
| C#CC(F)CBr | 314 ± 2 | 6 ± 2 |

**CC1(O)BC1.CC1BOSC1**

| product | barrier (kJ/mol) | reaction energy (kJ/mol) |
|---|---|---|
| C[C@H](O)CBC[C@H]1BOSC1 | 24 ± 3 | -198 ± 3 |

**CN1C(=O)C2C=C1OC2**

| product | barrier (kJ/mol) | reaction energy (kJ/mol) |
|---|---|---|
| C/N=C1/C=CCO1.[C-]#[O+] | 50 ± 9 | -263 ± 9 |
| CN1C(=O)[C@@H]2C[C@@H]2C1=O | 93 ± 9 | -401 ± 9 |
| [CH2-][N+]1=C2CC(CO2)C1=O | 197 ± 9 | -17 ± 9 |

**CCSS[C@H]1CC[C@@H](C)O1**

| product | barrier (kJ/mol) | reaction energy (kJ/mol) |
|---|---|---|
| CC1CC=CO1.CCSS | 240 ± 3 | 103 ± 3 |
| C[CH-][SH+]SC1CCC(C)O1 | 337 ± 3 | 212 ± 3 |
| CCSSCCCC(C)=O | 353 ± 9 | -14 ± 3 |
| CCCCC(=O)SSCC | 369 ± 9 | -30 ± 3 |

**CC(C)CSCCO**

| product | barrier (kJ/mol) | reaction energy (kJ/mol) |
|---|---|---|
| C=CSCC(C)C.O | 293 ± 2 | 51 ± 2 |
| C=O.CSCC(C)C | 390 ± 2 | 84 ± 2 |
| CC(C)CSCC=O.[H][H] | 396 ± 2 | 103 ± 2 |
| CCC(C)SCCO | 409 ± 2 | 2 ± 2 |

**OC1CCC([SiH3])=N1**

| product | barrier (kJ/mol) | reaction energy (kJ/mol) |
|---|---|---|
| N=C([SiH3])CCC=O | 207 ± 2 | 40 ± 2 |
| O.[SiH3]C1=CCC=N1 | 258 ± 2 | 50 ± 2 |
| OC1([SiH3])CCC=N1 | 283 ± 2 | 17 ± 2 |
| O.[SiH3]C1=NC=CC1 | 296 ± 2 | 56 ± 2 |
| CC/C([SiH3])=N\C=O | 347 ± 2 | 34 ± 2 |

**O=C(O)C1=CC1**

| product | barrier (kJ/mol) | reaction energy (kJ/mol) |
|---|---|---|
| O=C=C=CCO | 267 ± 1 | 17 ± 1 |
| OC(O)=C1C=C1 | 307 ± 1 | 155 ± 1 |
| O.O=C=C1C=C1 | 373 ± 1 | 216 ± 1 |

**COc1ccc(CSCC#N)cc1**

| product | barrier (kJ/mol) | reaction energy (kJ/mol) |
|---|---|---|
| C=C=N.COc1ccc(C=S)cc1 | 231 ± 4 | 174 ± 4 |
| COC1=C[C@H]2C(=CC1)CS[C@H]2C#N | 359 ± 4 | 59 ± 4 |
| N#CCSC[C@@H]1C=C[C@]2(C=C1)CO2 | 403 ± 4 | 161 ± 4 |